Computed reactions, easiest found (electronic energies, gas phase; reactants and products apart; ±0.03 eV)

Start: BC.CSc1ccco1

| product | barrier (eV) | reaction energy (eV) |
|---|---|---|
| C[BH-]1[S+](C)C12C=CCO2 | 1.19 | -1.08 |
| BC[C@@H]1C=C[C@@H](SC)O1 | 1.81 | -0.20 |
| CS[C@@H]1C=C[C@H]2C[BH2-][O+]21 | 2.09 | -0.38 |

---

Start: BC.Clc1ccc(-c2ccco2)cc1

| product | barrier (eV) | reaction energy (eV) |
|---|---|---|
| CBC1C=C(c2ccco2)CC=C1Cl | 1.71 | -0.15 |
| CBC1C=CO/C1=C1/C=CC(Cl)=CC1 | 2.55 | 0.51 |
| C[BH2-][O+]1C=C[C@@H]2C1=C1C=CC(Cl)=C[C@H]12 | 3.10 | 2.94 |

---

Start: BC.OB(O)c1ccco1

| product | barrier (eV) | reaction energy (eV) |
|---|---|---|
| CBC1(B(O)O)CC=CO1 | 0.51 | -0.45 |
| CB[C@@H]1C=CO[C@H]1B(O)O | 0.71 | -0.39 |
| CBOB(O)c1ccco1.[H][H] | 0.81 | -1.06 |
| CBC1(B(O)O)C=CCO1 | 1.46 | -0.35 |
| BC[C@@H]1C=C[C@@H](B(O)O)O1 | 2.34 | 0.46 |

---

Start: BC.CC(C)c1ccco1

| product | barrier (eV) | reaction energy (eV) |
|---|---|---|
| CB[C@@H]1C=C[C@@H](C(C)C)O1 | 1.00 | -0.46 |
| CC1[BH2-][O+]=C(C(C)C)C=C1 | 1.22 | -1.09 |

---

Start: BC.CCc1ccco1

| product | barrier (eV) | reaction energy (eV) |
|---|---|---|
| CBC1CC=C(CC)O1 | 0.21 | -0.67 |
| CB[C@@H]1C=CO[C@H]1CC | 0.23 | -0.68 |
| CBC1C=C(CC)OC1 | 0.29 | -0.75 |
| CBC1(CC)CC=CO1 | 0.36 | -0.54 |
| B[C@@H]1OC(CC)=C[C@@H]1C | 1.28 | -0.15 |
| CBO/C=C\C=C\CC | 2.01 | -1.79 |
| C=C/C=C(/CC)OBC | 2.04 | -1.79 |

---

Start: BC.C#CCc1ccco1

| product | barrier (eV) | reaction energy (eV) |
|---|---|---|
| C=C(BC)Cc1ccco1 | 0.00 | -2.21 |
| C#CCC1(BC)C=CCO1 | 1.14 | -0.46 |
| BCC1(CC#C)C=CCO1 | 1.92 | -0.17 |

---

Start: BC.O=Cc1ccco1

| product | barrier (eV) | reaction energy (eV) |
|---|---|---|
| CBC1(C=O)CC=CO1 | 0.33 | -0.57 |
| CBc1ccoc1C=O.[H][H] | 0.84 | -0.21 |
| CBC1(C=O)C=CCO1 | 1.23 | -0.38 |
| CBC1C=CO/C1=C/O | 1.62 | -0.20 |

---

Start: BC.O=C(O)c1ccco1

| product | barrier (eV) | reaction energy (eV) |
|---|---|---|
| CBC1(C(=O)O)CC=CO1 | 0.36 | -0.58 |
| CB[C@@H]1C=CO[C@H]1C(=O)O | 0.57 | -0.57 |
| CBOC(=O)c1ccco1.[H][H] | 0.75 | -1.03 |
| CBC1(C(=O)O)C=CCO1 | 1.21 | -0.39 |
| CC1(C(=O)O)[BH2-][O+]=CC=C1 | 1.58 | -1.04 |
| CBC1C=COC1=C(O)O | 2.09 | 0.44 |